Easiest reactions found, calculated (electronic energies, gas phase; reactants and products apart; from a machine-learned potential)

reactant: C=P.CC(=O)NB(O)O
product: C=C(NB(O)O)OPC
barrier: 29.0 ± 0.6 kcal/mol
reaction energy: -7.7 ± 0.6 kcal/mol

reactant: C=P.CC(=O)NB(O)O
product: CPOB(O)NC(C)=O
barrier: 33.5 ± 0.6 kcal/mol
reaction energy: -33.5 ± 0.6 kcal/mol

reactant: C=P.CC(=O)NB(O)O
product: CC1(NB(O)O)CPO1
barrier: 34.0 ± 0.6 kcal/mol
reaction energy: -9.6 ± 0.6 kcal/mol

reactant: C=P.CC(=O)NB(O)O
product: C=C(NB(O)O)OCP
barrier: 42.0 ± 0.6 kcal/mol
reaction energy: 15.7 ± 0.6 kcal/mol

reactant: C=P.CC(=O)NB(O)O
product: CPO/C(C)=N\B(O)O
barrier: 42.1 ± 0.6 kcal/mol
reaction energy: -9.7 ± 0.6 kcal/mol

reactant: C=P.CC(=O)NB(O)O
product: CC1(O)NB(O)OCP1
barrier: 45.2 ± 0.7 kcal/mol
reaction energy: -1.0 ± 0.6 kcal/mol

reactant: C=P.CC(=O)NB(O)O
product: CPN(B(O)O)C(C)=O
barrier: 47.0 ± 0.6 kcal/mol
reaction energy: -27.9 ± 0.6 kcal/mol

---

reactant: C#CCNC(C)=O.P
product: C=C(P)CNC(C)=O
barrier: 48.6 ± 0.6 kcal/mol
reaction energy: -39.6 ± 0.6 kcal/mol

reactant: C#CCNC(C)=O.P
product: C#CCNC(C)OP
barrier: 64.6 ± 0.6 kcal/mol
reaction energy: -1.6 ± 0.6 kcal/mol

---

reactant: NC(=O)CCC(=O)O.P
product: NC(O)(P)CCC(=O)O
barrier: 53.1 ± 0.6 kcal/mol
reaction energy: 7.0 ± 0.6 kcal/mol

reactant: NC(=O)CCC(=O)O.P
product: NC(CCC(=O)O)OP
barrier: 70.0 ± 0.7 kcal/mol
reaction energy: -0.4 ± 0.6 kcal/mol

reactant: NC(=O)CCC(=O)O.P
product: NC(=O)CCC(O)OP
barrier: 71.0 ± 0.6 kcal/mol
reaction energy: -0.5 ± 0.6 kcal/mol

reactant: NC(=O)CCC(=O)O.P
product: NP.O=CCCC(=O)O
barrier: 72.3 ± 0.7 kcal/mol
reaction energy: 14.8 ± 0.6 kcal/mol

reactant: NC(=O)CCC(=O)O.P
product: NC(=O)CCC=O.OP
barrier: 73.2 ± 0.6 kcal/mol
reaction energy: 11.7 ± 0.6 kcal/mol

reactant: NC(=O)CCC(=O)O.P
product: C=CC(N)=O.O=CO.P
barrier: 86.2 ± 2.1 kcal/mol
reaction energy: 31.6 ± 0.6 kcal/mol

---

reactant: CC(=O)NS(C)(=O)=O.P
product: CC(O)(P)NS(C)(=O)=O
barrier: 53.7 ± 0.6 kcal/mol
reaction energy: -2.4 ± 0.6 kcal/mol

reactant: CC(=O)NS(C)(=O)=O.P
product: CC(=O)NS(C)(=O)(O)P
barrier: 62.4 ± 0.7 kcal/mol
reaction energy: 50.3 ± 0.7 kcal/mol

reactant: CC(=O)NS(C)(=O)=O.P
product: CC(NS(C)(=O)=O)OP
barrier: 67.0 ± 0.6 kcal/mol
reaction energy: -8.9 ± 0.6 kcal/mol